Isomers by computed energy, eV (gas phase, electronic energies; best shapes found; from a machine-learned potential)

| isomer | energy |
|---|---|
| C=C1N=C=C(OC)C1=C | 0.00 |
| C=C1C/C1=N/C#COC | 0.95 ± 0.09 |
| COC1=C=NC2=C(C1)C2 | 1.53 ± 0.09 |

---

| isomer | energy |
|---|---|
| CCC(N)N(C)C=S | 0.00 |
| CN1CSCCC1N | 0.14 ± 0.03 |
| CN1CSCC1CN | 0.29 ± 0.03 |
| CNCSCCC=N | 0.82 ± 0.03 |
| C=CC(N)N(C)CS | 1.13 ± 0.03 |

---

| isomer | energy |
|---|---|
| CCC(=O)C=C=S | 0.00 |
| CCC(O)=C=C=S | 0.68 ± 0.02 |
| CCC(=O)C#CS | 0.81 ± 0.02 |
| OC1(C#CS)CC1 | 1.76 ± 0.02 |

---

| isomer | energy |
|---|---|
| CC(C)(C=C=O)C1CO1 | 0.00 |
| CC(=O)C(C)(C)C#CO | 0.14 ± 0.02 |
| CC1(C)C(=C=O)C1CO | 0.17 ± 0.02 |
| CC(C)(C#CO)CC=O | 0.42 ± 0.02 |
| CC(C)(C#CO)C1CO1 | 1.35 ± 0.02 |